Lowest calculated barriers found (gas phase, electronic energies; products apart; from a machine-learned potential, ±2 kJ/mol)

Reactions of FC1(Cl)N=CCO1
→ Cl.Fc1ncco1: barrier 154 kJ/mol, ΔE = 19 kJ/mol
→ FC1=NC(Cl)CO1: barrier 166 kJ/mol, ΔE = -14 kJ/mol
→ Clc1ncco1.F: barrier 233 kJ/mol, ΔE = 10 kJ/mol
→ FC1COC(Cl)=N1: barrier 240 kJ/mol, ΔE = -5 kJ/mol
→ O=CC/N=C(/F)Cl: barrier 246 kJ/mol, ΔE = 35 kJ/mol
→ O=CC/N=C(\F)Cl: barrier 249 kJ/mol, ΔE = 41 kJ/mol
Reactions of CC(C)=NC(=C=O)CC=O
→ CC(C)=NC1=CCOC1=O: barrier 112 kJ/mol, ΔE = -126 kJ/mol
→ C=C(C=O)N=C(C)C.[C-]#[O+]: barrier 204 kJ/mol, ΔE = -28 kJ/mol
→ C=C(C)/N=C/CC=O.[C-]#[O+]: barrier 247 kJ/mol, ΔE = -3 kJ/mol
Reactions of BrC1=COCN=N1
→ C=N/N=C(/Br)C=O: barrier 81 kJ/mol, ΔE = -14 kJ/mol
→ Br[C@H]1[C@@H]2OC=NN12: barrier 159 kJ/mol, ΔE = 16 kJ/mol
→ BrC1=NN=COC1: barrier 190 kJ/mol, ΔE = -52 kJ/mol
→ BrC1=COC=[NH+][N-]1: barrier 280 kJ/mol, ΔE = 72 kJ/mol